Calculated reactions, lowest barriers found (electronic energies, gas phase; relative to separate molecules; ±0.9 kcal/mol)

N=C1OC12C=NN2.O=CNCF
→ NC(=O)C1(N(C=O)CF)C=NN1: Ea = 12.8 kcal/mol; energy change -60.9 kcal/mol